Computed activation energies (electronic energies, gas phase; machine-learned potential, ±3 kJ/mol)

Reactions of C=C(O)C(Cl)(CO)CBr

| product | barrier (kJ/mol) |
|---|---|
| C/C(O)=C(\Cl)CBr.C=O | 184 |
| C/C(O)=C(/Cl)CBr.C=O | 199 |
| C=C(O)/C(=C\O)CBr.Cl | 211 |
| C[C@@]1(O)OC[C@]1(Cl)CBr | 242 |
| C=C(O)/C(=C\Br)CO.Cl | 244 |
| CC(=O)C(Cl)(CO)CBr | 247 |
| C[C@@]1(O)OC[C@@]1(Cl)CBr | 271 |
| O[C@@H]1COC[C@]1(Cl)CBr | 354 |
| C=C=O.OCC(Cl)CBr | 401 |